Calculated reactions, lowest barriers found (gas phase, electronic energies; reactants and products apart; closed-shell steps only; machine-learned potential)

From C=[N+]=[N-].C[Si](C)(C)[SiH2]Cl
  C=NN([SiH2]Cl)[Si](C)(C)C   activation energy 0.85 ± 0.03 eV, ΔE = -2.45 ± 0.03 eV
  C[SiH](Cl)[Si](C)(C)C.N#N   activation energy 1.08 ± 0.03 eV, ΔE = -3.57 ± 0.03 eV
  C=NN(Cl)[SiH2][Si](C)(C)C   activation energy 1.24 ± 0.03 eV, ΔE = 0.88 ± 0.03 eV
From CC#C[SiH2]Cl.CNC
  C/C(=C\N(C)C)[SiH2]Cl   activation energy 3.63 ± 0.09 eV, ΔE = -1.16 ± 0.02 eV
From C=C(C)[SiH2]Cl.CNC
  CC(CN(C)C)[SiH2]Cl   activation energy 1.62 ± 0.02 eV, ΔE = -0.92 ± 0.02 eV  (addition)
  CN(C)C(C)(C)[SiH2]Cl   activation energy 1.98 ± 0.02 eV, ΔE = -0.62 ± 0.02 eV  (addition)
  CNCCC(C)[SiH2]Cl   activation energy 3.65 ± 0.02 eV, ΔE = -0.97 ± 0.02 eV  (addition)
From CNC.Cl[SiH2]c1ccccc1
  CN(C)[SiH](Cl)c1ccccc1.[H][H]   activation energy 1.54 ± 0.03 eV, ΔE = -0.63 ± 0.03 eV
  CN(C)[C@H]1C=C[C@H]([SiH2]Cl)C=C1   activation energy 2.09 ± 0.04 eV, ΔE = 0.63 ± 0.04 eV  (addition)
  CN(C)C1C=CC([SiH2]Cl)=CC1   activation energy 2.50 ± 0.03 eV, ΔE = 0.60 ± 0.03 eV  (addition)
  CN(C)C1C=C([SiH2]Cl)C=CC1   activation energy 2.74 ± 0.03 eV, ΔE = 0.62 ± 0.03 eV  (addition)
  CNCC1C=CCC=C1[SiH2]Cl   activation energy 2.91 ± 0.04 eV, ΔE = 0.39 ± 0.03 eV  (addition)
  CN(C)C1([SiH2]Cl)C=CC=CC1   activation energy 2.94 ± 0.03 eV, ΔE = 0.90 ± 0.03 eV  (addition)
From CBC.Cl[SiH2]c1ccncc1
  CB(C)C1C=NCC=C1[SiH2]Cl   activation energy 1.38 ± 0.03 eV, ΔE = -0.18 ± 0.03 eV  (addition)
  CB(C)C1C=C([SiH2]Cl)CC=N1   activation energy 1.56 ± 0.03 eV, ΔE = -0.19 ± 0.03 eV  (addition)
  CBCC1C=C([SiH2]Cl)CC=N1   activation energy 2.58 ± 0.04 eV, ΔE = 0.31 ± 0.03 eV  (addition)
From C=C(C)[SiH2]Cl.CBC
  C=C(C)[SiH3].CB(C)Cl   activation energy 0.76 ± 0.02 eV, ΔE = -0.03 ± 0.02 eV
  BC.C=C(C)[SiH](C)Cl   activation energy 0.81 ± 0.02 eV, ΔE = 0.00 ± 0.02 eV
  CBCC(C)(C)[SiH2]Cl   activation energy 0.96 ± 0.03 eV, ΔE = -0.86 ± 0.02 eV
  CB(C)/C=C(/C)[SiH2]Cl.[H][H]   activation energy 1.27 ± 0.02 eV, ΔE = 0.08 ± 0.03 eV
  C=C(CB(C)C)[SiH2]Cl.[H][H]   activation energy 1.28 ± 0.02 eV, ΔE = 0.09 ± 0.02 eV
  C.CB/C=C(/C)[SiH2]Cl   activation energy 1.62 ± 0.02 eV, ΔE = -0.19 ± 0.02 eV
From CBC.OB(O)[SiH2]Cl
  CB(C)OB(O)[SiH2]Cl.[H][H]   activation energy 0.76 ± 0.02 eV, ΔE = -1.18 ± 0.02 eV
  C.CBOB(O)[SiH2]Cl   activation energy 0.97 ± 0.02 eV, ΔE = -1.38 ± 0.02 eV
From CBC.COc1ccc([SiH2]Cl)cc1
  COC1(B(C)C)C=CC([SiH2]Cl)=CC1   activation energy 1.42 ± 0.04 eV, ΔE = 0.28 ± 0.04 eV  (addition)
  COC1=CC(B(C)C)C([SiH2]Cl)=CC1   activation energy 1.83 ± 0.04 eV, ΔE = -0.16 ± 0.04 eV  (addition)
  C[O+]1[B-](C)(C)[C@]12C=C[C@H]([SiH2]Cl)C=C2   activation energy 2.10 ± 0.04 eV, ΔE = 0.34 ± 0.04 eV
  C.C[O+]=C1C=CC2(C=C1)[BH-](C)[SiH]2Cl   activation energy 2.81 ± 0.04 eV, ΔE = 0.62 ± 0.04 eV